Computed barriers for different R in [R]C#C with methanethiol (addition) (gas phase, no zero-point energy; relative to separate molecules; closed-shell steps only; lowest routes found)

R = 4-pyridyl: C#Cc1ccncc1.CS → C=C(SC)c1ccncc1

| R | barrier (kcal/mol) | reaction energy (kcal/mol) |
|---|---|---|
| cyanomethyl | 50.1 ± 0.5 | -40.3 ± 0.5 |
| acetyl | 55.8 ± 2.1 | -39.6 ± 0.5 |
| mercapto | 47.7 ± 2.0 | -40.1 ± 0.4 |
| carboxymethyl | 52.5 ± 2.1 | -38.9 ± 0.6 |
| 2-oxopropyl | 47.0 ± 0.6 | -38.0 ± 0.6 |
| H | 44.5 ± 0.3 | -39.5 ± 0.3 |
| 4-pyridyl | 43.0 ± 2.1 | -38.0 ± 0.7 |
| amino | 38.5 ± 0.4 | -42.4 ± 0.4 |
| 2-hydroxyethyl | 44.2 ± 0.6 | -37.5 ± 0.5 |
| tert-butyl | 48.5 ± 0.6 | -36.2 ± 0.6 |
| cyclobutyl | 48.1 ± 0.6 | -38.0 ± 0.6 |
| dimethylamino | 55.9 ± 0.5 | -42.1 ± 0.5 |